Calculated relative energies of isomers, kcal/mol (gas phase, no zero-point energy; best shapes found; from a machine-learned potential, ±0.6 kcal/mol)

| isomer | energy |
|---|---|
| C=C1OCB(N)C1C | 0.0 |
| CC1=C(C)OCBN1 | 6.4 |
| C=C1OCBNC1C | 11.3 |
| C=C(O)C1(C)NB1C | 30.7 |
| C=C1OC[BH-]2[NH2+]C21C | 32.3 |
| CC1=[O+]C[BH-]2NC21C | 36.2 |
| C#CC1(C)[NH2+][BH-]1CO | 61.6 |

---

| isomer | energy |
|---|---|
| C=CC(=C=O)C(C)=O | 0.0 |
| CC1=C2C(=O)C2CO1 | 48.9 |
| C=C1OCC2C(O)=C12 | 64.5 |

---

| isomer | energy |
|---|---|
| N/C=C(\CCl)[N+](=O)O | 0.0 |
| N/C(=C/[N+](=O)O)CCl | 1.0 |
| [NH2+]=CC(CCl)[N+](=O)[O-] | 5.7 |

---

| isomer | energy |
|---|---|
| CC1CCC=C1C=O | 0.0 |
| O=C[C@]12CCC[C@H]1C2 | 6.6 |
| C[C@]12CC[C@H]1[C@H]2C=O | 32.0 |
| C[C@H]1CC[C@H]2OC=C12 | 41.3 |
| C[C@H]1CC[C@@H]2OC=C12 | 42.8 |

---

| isomer | energy |
|---|---|
| C[C@H]1CCSC[C@H]1C=O | 0.0 |
| CC1CCSC=C1CO | 7.2 |
| C=C(CO)C(C)CC=S | 30.3 |
| C=C[C@H](C)[C@@H](C=S)CO | 32.6 |

---

| isomer | energy |
|---|---|
| NC(=O)CC(O)CCS | 0.0 |
| C[C@H](O)C[C@@H](S)C(N)=O | 1.7 |
| N[C@]1(O)C[C@H](O)C[C@H]1S | 12.5 |